Calculated relative energies of isomers, kJ/mol (gas phase, no zero-point energy; best shapes found; machine-learned potential, ±2 kJ/mol)

CC(=O)CC(=O)N(C)CBr  0
CN(CBr)C(=O)CCC=O  21
CN(CBr)C(=O)/C=C/CO  75
CN(CBr)C(=O)CC1CO1  120
CN(CBr)/C(O)=C/C1CO1  185

CN1CC(O)CC1=O  0
CN(C)C(=O)CC=O  55
CN(C)C(=O)/C=C/O  78
CN(C)C1CC(=O)O1  90
C[NH+](C)/C([O-])=C\C=O  98
CN(C)/C(O)=C/C=O  114
CN(C)/C(O)=C\C=O  118
C=C(OC=O)N(C)C  129
C/N=C(\CC=O)OC  129

O=c1cc(F)cco1  0
O=C=C/C(F)=C\C=O  105
OC1=C=C(F)C=CO1  208
O=C=C1[C@H](F)[C@H]1C=O  218

COCCN(C)C(=O)CS(C)(=O)=O  0
COCCN(C)/C(O)=C/S(C)(=O)=O  63
C=S(=O)(O)CC(=O)N(C)CCOC  188